Lowest calculated barriers found (gas phase, no zero-point energy; reactants and products apart; closed-shell steps only)

Reactant: C=CSC(C)CCCl
Product: C/C=C\CCl.CC=S
Barrier: 49 ± 1 kcal/mol
Reaction energy: 23 ± 1 kcal/mol

Reactant: C=CSC(C)CCCl
Product: C=CCCCl.CC=S
Barrier: 49 ± 1 kcal/mol
Reaction energy: 23 ± 1 kcal/mol

Reactant: C=CSC(C)CCCl
Product: C/C=C/CCl.CC=S
Barrier: 50 ± 1 kcal/mol
Reaction energy: 21 ± 1 kcal/mol

Reactant: C=CSC(C)CCCl
Product: C=CSC(C)C=C.Cl
Barrier: 62 ± 1 kcal/mol
Reaction energy: 19 ± 1 kcal/mol

Reactant: C=CSC(C)CCCl
Product: C[C@@H]1C[C@H](Cl)[C@@H](C)S1
Barrier: 89 ± 1 kcal/mol
Reaction energy: -23 ± 1 kcal/mol

Reactant: C=CSC(C)CCCl
Product: C[C@@H]1C[C@@H](CCCl)S1
Barrier: 100 ± 1 kcal/mol
Reaction energy: -5 ± 1 kcal/mol

Reactant: CN(C)c1cnn[nH]1
Product: CN(C)c1cn[nH]n1
Barrier: 45 ± 1 kcal/mol
Reaction energy: -6 ± 1 kcal/mol

Reactant: CN(C)c1cnn[nH]1
Product: CN(C)C1C=NN=N1
Barrier: 55 ± 1 kcal/mol
Reaction energy: 25 ± 1 kcal/mol

Reactant: CN(C)c1cnn[nH]1
Product: CN1CC12C=NNN2
Barrier: 100 ± 1 kcal/mol
Reaction energy: 41 ± 1 kcal/mol

Reactant: C/C(F)=C(\C)S.O=C=C(S)NO
Product: C[C@@H](F)[C@](C)(S)C(=O)C(=S)NO
Barrier: 21 ± 1 kcal/mol
Reaction energy: -47 ± 1 kcal/mol

Reactant: C/C(F)=C(\C)S.O=C=C(S)NO
Product: CC(=S)[C@@](C)(F)C(=O)[C@@H](S)NO
Barrier: 21 ± 1 kcal/mol
Reaction energy: -32 ± 1 kcal/mol

Reactant: CC(C)CC(C)(O)PN
Product: C/C(CC(C)C)=P/N.O
Barrier: 60 ± 1 kcal/mol
Reaction energy: 7 ± 1 kcal/mol

Reactant: CC(C)CC(C)(O)PN
Product: CC(=O)PN.CC(C)C
Barrier: 86 ± 1 kcal/mol
Reaction energy: 8 ± 1 kcal/mol

Reactant: CC(C)CC(C)(O)PN
Product: C.CC(C)CC(=O)PN
Barrier: 88 ± 1 kcal/mol
Reaction energy: 5 ± 1 kcal/mol

Reactant: F.[N-]=[N+]=NC(=O)CCCl
Product: [N-]=[N+]=NC(O)(F)CCCl
Barrier: 34 ± 1 kcal/mol
Reaction energy: -1 ± 1 kcal/mol

Reactant: F.[N-]=[N+]=NC(=O)CCCl
Product: O=C(F)CCCl.[N-]=[N+]=N
Barrier: 39 ± 1 kcal/mol
Reaction energy: 4 ± 1 kcal/mol

Reactant: [N-]=[N+]=NC(=O)COc1ccccc1
Product: N#N.O=C=NCOc1ccccc1
Barrier: 30 ± 1 kcal/mol
Reaction energy: -58 ± 1 kcal/mol

Reactant: [N-]=[N+]=NC(=O)COc1ccccc1
Product: N#[N+]c1ccccc1OCC(=[N-])O
Barrier: 87 ± 1 kcal/mol
Reaction energy: 48 ± 2 kcal/mol